Isomers, calculated energies in kcal/mol (gas phase, no zero-point energy; best shapes found; ±0.7 kcal/mol)

C/N=N/CC(F)(F)F  0.0
C=NNCC(F)(F)F  0.2
C=NN(C)C(F)(F)F  2.7
CN/N=C\C(F)(F)F  3.6
C=[NH+][N-]CC(F)(F)F  20.5
C/N=[NH+]/[CH-]C(F)(F)F  22.8

---

CP1CC(=N)C(N)(CN)C1  0.0
CP(C)CC(N)(C#N)CN  2.5
CP(C)[CH-]C([NH3+])(C#N)CN  55.3

---

NCC1=CC(CS)N/C1=C\S  0.0
NCC(=C\C=C\S)/C(N)=C/S  10.5
C#C/C(CN)=C(/N)C(S)CS  25.6
NCC(=C=CCS)/C(N)=C/S  26.7
NCC1=C(CCS)C1(N)C=S  42.4

---

CC(=C/N)/C=C(\C)C(C)C=O  0.0
CC(=C\N)/C=C(\C)C(C)C=O  1.5
CC#C[C@@]1(C)[C@H](N)OC[C@@H]1C  12.5
CC(=C=C(C)C(C)CO)C=N  19.2
C/C(=C1\[C@@H](C)[C@@H]1N)[C@@H](C)C=O  20.8
CC1=C=C(C)[C@@H](C)CO[C@H]1N  26.0

---

C=C/C(N)=C(\C(=N)N)C(C)Br  0.0
C=C=C(N)C(=C(N)N)C(C)Br  21.6
C=C=C(N)/C(=C(/[NH-])[NH3+])C(C)Br  54.0

---

C1=CCCP=C1  0.0
C#CC1CCP1  35.7
C1=C2CP2CC1  36.9
C1=CCCPC=1  36.9
C=C=CCC=P  40.5